Retro-[4+2] cycloaddition: 6 computed examples (gas phase, no zero-point energy; products apart; closed-shell steps only; ±0.7 kcal/mol)

(reaction energy, barrier; kcal/mol)
- C[C@@H](N)[C@@H]1N=C=C(S)CO1 → C=C(S)C#N.CC(N)C=O: -28.0, 9.7
- CC1=C(N)OCNC1N → C/C(=C\N)C(N)=O.C=N: 7.0, 28.5
- C[C@@H]1[C@@H](O)OC=C(N)[C@@H]1P → C/C=C/O.N/C(C=O)=C\P: 22.3, 50.7
- C[C@@H]1CN=N[C@H](Cl)[C@H]1N(C)S → C/C=C/N(C)S.C=N/N=C\Cl: 28.1, 56.5
- ClCN1C(Br)=CCCC1Br → C=C/C(Br)=N/CCl.C=CBr: 41.4, 60.0
- O[C@@H]1C2=C(Cl)CCC[C@H]21 → C=C.C=C(Cl)C1=CC1O: 43.8, 67.2